Computed barriers and reaction energies (electronic energies, gas phase; relative to separate molecules; products apart, ions in contact; closed-shell steps only; from a machine-learned potential)

reactant: CN[C:1]1([O:2]S)C[NH:3]1
product: CN[C:1]1=[N:3]C1.S[OH:2]
bonds: broken C1-O2, N3-H4; formed O2-H4
barrier: 168 ± 2 kJ/mol
reaction energy: 84 ± 2 kJ/mol

reactant: C[NH:1][C:2]1(OS)C[NH:3]1
product: C/[N:1]=[C:2](/C[NH2:3])OS
bonds: broken N1-H4, C2-N3; formed N3-H4
barrier: 183 ± 2 kJ/mol
reaction energy: -66 ± 2 kJ/mol

reactant: C[NH:1]C1([O:2][SH:3])CN1
product: C[NH+:1](C1([OH:2])CN1)[S-:3]
bonds: broken O2-S3, S3-H4; formed N1-S3, O2-H4
barrier: 187 ± 2 kJ/mol
reaction energy: -10 ± 2 kJ/mol

reactant: CN[C:1]1([O:2][SH:3])N[CH2:4]1
product: CN[C:1]([NH+]=[CH2:4])=[O:2].[SH-:3]
bonds: broken C1-C4, O2-S3
barrier: 208 ± 2 kJ/mol
reaction energy: 27 ± 9 kJ/mol

---

reactant: CN[C@H]1[C@@H](Cl)SSO[C@:1]1([OH:2])[F:3]
product: CN[C@H]1[C@@H](Cl)SSO[C:1]1=[O:2].[FH:3]
bonds: broken C1-F3, O2-H4; formed F3-H4
barrier: 178 ± 3 kJ/mol
reaction energy: 30 ± 3 kJ/mol

reactant: CN[C@H]1[C@@H](Cl)SS[O:1][C@@:2]1(F)[OH:3]
product: CN[C@@H]([C@@H](Cl)SS[OH:1])[C:2](F)=[O:3]
bonds: broken O1-C2, O3-H4; formed O1-H4
barrier: 198 ± 3 kJ/mol
reaction energy: 7 ± 3 kJ/mol

---

reactant: F[C:1]1(C=S)CN[O:2]1
product: F/[C:1](=C/[S-])C[NH+]=[O:2]
bonds: broken C1-O2
barrier: 132 ± 9 kJ/mol
reaction energy: 65 ± 9 kJ/mol

reactant: F[C:1]1(C=S)[CH2:2][NH:3][O:4]1
product: F[C:1](C=S)=[O:4].[CH2:2]=[NH:3]
bonds: broken C1-C2, N3-O4
barrier: 162 ± 9 kJ/mol
reaction energy: -146 ± 2 kJ/mol

reactant: FC1([CH:1]=[S:2])C[NH:3][O:4]1
product: F[C@@]12C[NH:3][S:2][C@@H:1]1[O:4]2
bonds: broken N3-O4; formed C1-O4, S2-N3
barrier: 215 ± 9 kJ/mol
reaction energy: -155 ± 2 kJ/mol

reactant: S=C[C:2]1([F:1])ON[CH2:3]1
product: S=C[C:2]1=[CH:3]NO1.[FH:1]
bonds: broken F1-C2, C3-H4; formed F1-H4
barrier: 233 ± 2 kJ/mol
reaction energy: 61 ± 2 kJ/mol

---

reactant: C=[CH:1][O:2]COC(C)(C)[NH:3]N
product: C=[CH:1][N:3](N)C(C)(C)OC[OH:2]
bonds: broken C1-O2, N3-H4; formed C1-N3, O2-H4
barrier: 204 ± 3 kJ/mol
reaction energy: -33 ± 3 kJ/mol

reactant: CC(C)(OCO[CH:2]=[CH2:1])[NH:3]N
product: CC1(C)OCO[CH2:2][CH2:1][N:3]1N
bonds: broken N3-H4; formed C1-N3, C2-H4
barrier: 405 ± 3 kJ/mol
reaction energy: -45 ± 3 kJ/mol

---

reactant: CC12C(=[CH:1]1)[CH2:2]2.O=N[C:3]1=[CH:4]OC1
product: C[C@@]12C(=[CH:2]1)[C@H:1]2[C:3]1(N=O)CO[CH2:4]1
bonds: broken C2-H5; formed C1-C3, H5-C4
barrier: 81 ± 3 kJ/mol
reaction energy: -103 ± 3 kJ/mol

---

reactant: CCN(C)C(=O)C([CH3:1])=[S:2]
product: CCN(C)C(=O)C(=[CH2:1])[SH:2]
bonds: broken C1-H3; formed S2-H3
barrier: 253 ± 3 kJ/mol
reaction energy: 15 ± 3 kJ/mol

reactant: CC(=S)C([N:3](C)[CH2:2][CH3:1])=[O:4]
product: CC(=S)/C(=[N:3]\C)[OH:4].[CH2:1]=[CH2:2]
bonds: broken C1-H5, C2-N3; formed O4-H5
barrier: 265 ± 3 kJ/mol
reaction energy: 149 ± 3 kJ/mol

reactant: CC(=S)C(=O)[N:3](C)[CH2:2][CH3:1]
product: CC(=S)C(=O)[NH:3]C.[CH2:1]=[CH2:2]
bonds: broken C1-H4, C2-N3; formed N3-H4
barrier: 357 ± 3 kJ/mol
reaction energy: 74 ± 3 kJ/mol

reactant: CN(C[CH3:1])[C:2](=O)[C:3](C)=S
product: CN(C[CH2:1][C:3](C)=S)[CH:2]=O
bonds: broken C1-H4, C2-C3; formed C1-C3, C2-H4
barrier: 372 ± 3 kJ/mol
reaction energy: 0 ± 3 kJ/mol

reactant: CC(=S)C(=O)[N:2]([CH2:1]C)[CH3:3]
product: CC(=S)C(=O)/[N:2]=[CH:1]/C.[CH4:3]
bonds: broken C1-H4, N2-C3; formed C3-H4
barrier: 401 ± 9 kJ/mol
reaction energy: 74 ± 3 kJ/mol

---

reactant: CC[C:1](C)([CH3:2])[O:3][SiH3]
product: CC[C:1](C)=[CH2:2].[SiH3][OH:3]
bonds: broken C1-O3, C2-H4; formed O3-H4
barrier: 253 ± 2 kJ/mol
reaction energy: 69 ± 2 kJ/mol

reactant: C[CH2:1][C:2](C)(C)[O:3][SiH3]
product: C[CH:1]=[C:2](C)C.[SiH3][OH:3]
bonds: broken C1-H4, C2-O3; formed O3-H4
barrier: 258 ± 2 kJ/mol
reaction energy: 64 ± 2 kJ/mol

reactant: CCC(C)(C)[O:1][SiH3:2]
product: CCC(C)(C)[OH+:1][SiH2-:2]
bonds: broken Si2-H3; formed O1-H3
barrier: 329 ± 2 kJ/mol
reaction energy: 230 ± 2 kJ/mol

reactant: CC(C)(C[CH3:1])[O:2][SiH3:3]
product: CC(C)(C[CH2:1][SiH3:3])[OH:2]
bonds: broken C1-H4, O2-Si3; formed C1-Si3, O2-H4
barrier: 339 ± 2 kJ/mol
reaction energy: 95 ± 2 kJ/mol

reactant: C[CH2:1][C:2](C)(O[SiH3])[CH3:3]
product: C[C:2](O[SiH3])=[CH2:3].C[CH3:1]
bonds: broken C1-C2, C3-H4; formed C1-H4
barrier: 466 ± 2 kJ/mol
reaction energy: 89 ± 2 kJ/mol

---

reactant: CC(C)(Cl)[CH:2]=[CH2:1].F[CH2:3][O:4]C#[C:5]Cl
product: CC(C)(Cl)[CH:2]([CH2:1][CH2:3]F)[C:5](Cl)=C=[O:4]
bonds: broken C3-O4; formed C1-C3, C2-C5
barrier: 245 ± 9 kJ/mol
reaction energy: -271 ± 4 kJ/mol